Calculated reactions, lowest barriers found (electronic energies, gas phase; reactants and products apart; closed-shell steps only; machine-learned potential)

From C1[SiH2]P1.CC(=N)/C=N/O

| product | barrier (kcal/mol) | reaction energy (kcal/mol) | kind |
|---|---|---|---|
| CC1(/C=N/O)CP[SiH2]N1 | 18.3 ± 2.1 | -49.5 ± 0.7 |  |

---

From COCCSC(C)C

| product | barrier (kcal/mol) | reaction energy (kcal/mol) | kind |
|---|---|---|---|
| C=CSC(C)C.CO | 67.8 ± 0.6 | +15.5 ± 0.6 | loss of methanol |
| C.CC(C)SCC=O | 91.2 ± 2.1 | -2.5 ± 0.6 | loss of methane |

---

From C#CCC(=O)C(=O)COC(C)=O

| product | barrier (kcal/mol) | reaction energy (kcal/mol) | kind |
|---|---|---|---|
| C#CCC(=O)C1(O)COC(=C)O1 | 55.6 ± 0.5 | +21.2 ± 0.5 |  |
| CC(=O)OCC(=O)c1ccco1 | 58.4 ± 0.5 | -36.1 ± 0.5 |  |
| CC(=O)OCC(=O)C1C=C=CO1 | 65.4 ± 0.5 | +39.7 ± 0.5 |  |
| C#CCC(=O)/C(O)=C\OC(C)=O | 70.8 ± 0.5 | +11.9 ± 0.5 | [1,3] hydrogen shift |
| C#C/C=C(\O)C(=O)COC(C)=O | 70.8 ± 0.5 | -0.9 ± 0.5 | [1,3] hydrogen shift |
| C#CCC(=O)C(=O)C=O.C[C]O | 100.8 ± 0.5 | +89.2 ± 0.5 |  |